Isomers, calculated energies in kcal/mol (gas phase, electronic energies; best shapes found; from a machine-learned potential)

| isomer | energy |
|---|---|
| C[C@H]1S[C@H]2C[C@]1(C)[C@]2(C)Cl | 0 |
| C/C(Cl)=C\C=C(/C)C(C)S | 7 ± 1 |
| C[C@H]1S[C@@H]2C[C@@](C)(Cl)[C@]12C | 10 ± 1 |
| C[C@@H](S)[C@]1(C)C=C[C@@]1(C)Cl | 19 ± 1 |

| isomer | energy |
|---|---|
| CC1=NSC(C)C12CC2 | 0 |
| C=CC1=C(C)NSC1C | 2 ± 1 |
| C=C(N)C1(C(C)=S)CC1 | 11 ± 1 |
| C=C1NSC(C)C12CC2 | 15 ± 1 |

| isomer | energy |
|---|---|
| CCC(=S)/C(Cl)=C(\F)C(C)C | 0 |
| C/C=C(S)\C(Cl)=C(/F)C(C)C | 0 |
| CC(C)[C@@H](F)[C@@]1(Cl)CCC1=S | 2 ± 1 |
| CC(C)[C@@H](F)/C(Cl)=C1/S[C@@H]1C | 2 ± 1 |
| CC/C(S)=C(\Cl)[C@@]1(F)C[C@H]1C | 8 ± 1 |

| isomer | energy |
|---|---|
| C=C1/C(=C/C)COC1(C)C | 0 |
| C/C=C(\C=O)C(C)=C(C)C | 1 ± 1 |
| C/C=C1\CO[C@@]2(C)C[C@@]12C | 9 ± 1 |

| isomer | energy |
|---|---|
| COC(C#N)CO | 0 |
| COC1=NC1CO | 30 ± 1 |
| CO[C@@]12N[C@@H]1CO2 | 41 ± 1 |

| isomer | energy |
|---|---|
| C=C1C(=N)OC1(O)CC | 0 |
| C=C=C(N)OC(=O)CC | 7 ± 1 |
| CCC(=O)OCC#CN | 9 ± 1 |

| isomer | energy |
|---|---|
| NC=C(NC=O)NC=O | 0 |
| NCC1=NC(=O)OCN1 | 1 ± 1 |
| N/C=C1\NCOC(=O)N1 | 4 ± 1 |
| C=N/C(=C\N)NC(=O)O | 4 ± 1 |
| N/C=C1/N=C(O)OCN1 | 16 ± 1 |
| N/C=C(/N=C=O)NCO | 18 ± 1 |

| isomer | energy |
|---|---|
| CC[Si@@]1(C)C[Si@@H](C)NO1 | 0 |
| CC[Si@@]1(C)C[Si@H](C)ON1 | 0 |
| CC[Si](C)(C[SiH2]C)N=O | 61 ± 2 |

| isomer | energy |
|---|---|
| CCC(=O)CCN(C)[SiH3] | 0 |
| C/C=C(\CCN[SiH3])OC | 14 ± 1 |
| CCC1(OC)CCN1[SiH3] | 18 ± 1 |

| isomer | energy |
|---|---|
| C/C=C(/CC=O)PC | 0 |
| CCC1=PC(OC)C1 | 16 ± 1 |
| C/C=C1/CC(OC)P1 | 19 ± 1 |